Addition, calculated barrier and reaction energy (electronic energies, gas phase; relative to separate molecules; machine-learned potential)

(barrier, reaction energy; kJ/mol)
C=CC=C.CS | C/C=C\CCS | 216 ± 9 | -91 ± 2
C#C/C=C/C.F | C#CCC(C)F | 197 ± 2 | -54 ± 2
C#N.C=C/C=C/CC(=O)O | N#CC/C=C\CCC(=O)O | 146 ± 3 | -106 ± 3
C/C=C/CCl.C=CO | CC(/C=C\Cl)CCO | 164 ± 9 | -88 ± 2